Calculated reactions, lowest barriers found (gas phase, no zero-point energy; products apart)

From CC(=O)/N=C1/CNC=C=N1

| product | reaction energy (kJ/mol) | barrier (kJ/mol) | kind |
|---|---|---|---|
| CC1=N[C@]23CN[C@@H]4N2[C@@]43O1 | 21 ± 3 | 122 ± 3 |  |
| C=C([O-])/N=C1/CNC=C=[NH+]1 | 125 ± 9 | 217 ± 9 | [1,5] hydrogen shift |
| CC1=CNCC(N=C=O)=N1 | -235 ± 3 | 329 ± 4 | [1,5] shift of a group |

From C[C@]1([SiH3])NCNC[C@H]1O

| product | reaction energy (kJ/mol) | barrier (kJ/mol) | kind |
|---|---|---|---|
| CC1=CCNCN1.O[SiH3] | -67 ± 3 | 158 ± 3 |  |
| C=NC[C@@H](O)[C@](C)(N)[SiH3] | 46 ± 3 | 256 ± 3 |  |
| C=N[C@](C)([SiH3])[C@H](O)CN | 47 ± 3 | 265 ± 3 |  |
| CC1([SiH3])C=CNCN1.O | 34 ± 3 | 329 ± 3 | loss of water |
| CC([SiH3])NCNCC=O | 51 ± 3 | 358 ± 3 |  |
| CNCNC(C)([SiH3])C=O | 49 ± 3 | 365 ± 3 |  |

From NS[C@]12S[C@H]1C=C2Cl

| product | reaction energy (kJ/mol) | barrier (kJ/mol) | kind |
|---|---|---|---|
| NSC1=C(Cl)[C@@H]2S[C@H]12 | -11 ± 2 | 77 ± 3 | [1,3] shift of a group |
| NSC1(Cl)C=CC1=S | -71 ± 2 | 110 ± 3 |  |
| NSc1sccc1Cl | -230 ± 2 | 133 ± 9 | ring opening |
| NSC1=C(Cl)CC1=S | -84 ± 2 | 220 ± 9 |  |

From NCC1=CO1

| product | reaction energy (kJ/mol) | barrier (kJ/mol) | kind |
|---|---|---|---|
| N/C=C/C=O | -339 ± 2 | 14 ± 1 |  |